Easiest reactions found, calculated (electronic energies, gas phase; products apart; closed-shell steps only; ±0.7 kcal/mol)

{"reactant": "CN1CNCC(C)(F)P1C", "reactions_kcal_mol": [{"product": "C=C1CNCN(C)P1C.F", "reaction_energy": 16, "barrier": 57, "type": "loss of hydrogen fluoride"}, {"product": "C=NCC(C)(F)P(C)NC", "reaction_energy": 13, "barrier": 63}]}
{"reactant": "C=C(CBr)C(C)(N)Cl", "reactions_kcal_mol": [{"product": "C=C(CBr)C(C)=N.Cl", "reaction_energy": 12, "barrier": 22, "type": "loss of hydrogen chloride"}, {"product": "C=C(N)C(=C)CBr.Cl", "reaction_energy": 16, "barrier": 24, "type": "loss of hydrogen chloride"}]}
{"reactant": "CCN(C(=N)NC)C(C)C", "reactions_kcal_mol": [{"product": "CC[NH+](C(=N)[N-]C)C(C)C", "reaction_energy": 23, "barrier": 41, "type": "[1,3] hydrogen shift"}, {"product": "CCNC(C)C.CNC#N", "reaction_energy": 21, "barrier": 65}, {"product": "CCN(C#N)C(C)C.CN", "reaction_energy": 19, "barrier": 67, "type": "loss of methylamine"}, {"product": "C=CC.CCNC(=N)NC", "reaction_energy": 17, "barrier": 76, "type": "loss of propene"}]}
{"reactant": "C=C(N)C(OC)O[SiH2]N", "reactions_kcal_mol": [{"product": "C=C(N)C=O.CO[SiH2]N", "reaction_energy": 7, "barrier": 32}, {"product": "CO[C@@H]1O[Si@H](N)C[C@@H]1N", "reaction_energy": -24, "barrier": 52}, {"product": "COC(O[SiH2]N)C(C)=N", "reaction_energy": -5, "barrier": 67, "type": "[1,3] hydrogen shift"}]}